Calculated barriers (gas phase, electronic energies; ±0.6 kcal/mol)

CC1=C[NH:1][O:2]C(Cl)=C1 → C/C(C=[NH:1])=C/C(Cl)=[O:2] (ring opening): broken N1–O2; Ea = 8.2 kcal/mol